Isomers, calculated energies in eV (gas phase, electronic energies; best shapes found; ±0.02 eV)

C#CC1=NOCO1  0.00
C#CC(=O)CN=O  0.69
C#CC1(N=O)CO1  1.62
O=NC=C=C1CO1  1.92